Computed reactant, transition state and product (gas phase, no zero-point energy; ±0.6 kcal/mol)

C=C[C@H]1C[C@](C)(N)O1 → C=C(C)N.C=CC=O (retro-[2+2] cycloaddition)

19
reactant, positions in Å
C 0.78 2.35 -0.91
C -0.40 2.03 -0.38
C -0.61 0.96 0.63
C -1.30 -0.33 0.13
C 0.04 -1.02 0.41
C 0.85 -1.44 -0.79
N -0.04 -2.08 1.36
O 0.58 0.23 0.97
H 0.88 3.14 -1.63
H 1.67 1.82 -0.60
H -1.29 2.57 -0.68
H -1.07 1.39 1.53
H -1.61 -0.32 -0.91
H -2.11 -0.68 0.76
H 0.91 -0.63 -1.51
H 1.86 -1.70 -0.47
H 0.40 -2.31 -1.26
H 0.89 -2.43 1.58
H -0.47 -1.77 2.22

19
transition state, 37.3 kcal/mol above the reactant
C 0.97 2.29 -0.68
C -0.25 1.85 -0.39
C -0.51 0.98 0.82
C -1.28 -0.35 0.33
C -0.12 -1.25 0.17
C 0.65 -1.27 -1.09
N 0.20 -2.06 1.13
O 0.57 0.57 1.50
H 1.15 2.95 -1.52
H 1.80 2.00 -0.04
H -1.11 2.14 -0.99
H -1.27 1.53 1.43
H -1.84 -0.24 -0.59
H -1.92 -0.70 1.14
H 0.92 -0.24 -1.32
H 1.54 -1.88 -1.02
H 0.01 -1.63 -1.89
H 1.09 -2.54 1.10
H -0.20 -1.89 2.04

19
product, 5.6 kcal/mol relative to the reactant
C 1.51 1.91 0.09
C 0.18 1.91 0.20
C -0.48 1.43 1.44
C -1.64 -1.06 0.11
C -0.37 -1.28 -0.26
C 0.07 -1.27 -1.69
N 0.65 -1.58 0.64
O 0.11 0.90 2.35
H 2.00 2.27 -0.80
H 2.12 1.56 0.91
H -0.46 2.27 -0.59
H -1.57 1.59 1.49
H -2.40 -0.91 -0.64
H -1.93 -1.09 1.15
H 0.82 -0.50 -1.86
H 0.52 -2.23 -1.96
H -0.77 -1.09 -2.36
H 1.56 -1.29 0.33
H 0.47 -1.27 1.58

Changing bonds at start, saddle and product (Å; atoms numbered as listed): C3–C4 1.54, 1.61, 3.04; C5–O8 1.47, 2.36, 3.44


CCC(Br)C(=O)F → Br.C/C=C/C(=O)F (loss of hydrogen bromide)

13
reactant, positions in Å
C 0.09 1.55 0.89
C -0.55 0.32 0.27
C 0.47 -0.62 -0.35
Br 1.32 0.19 -1.91
C -0.12 -1.92 -0.80
O 0.25 -3.01 -0.52
F -1.20 -1.74 -1.59
H 0.81 1.27 1.66
H -0.66 2.18 1.36
H 0.61 2.15 0.14
H -1.08 -0.24 1.04
H -1.28 0.60 -0.48
H 1.28 -0.85 0.33

13
transition state, 59.3 kcal/mol above the reactant
C -0.03 1.43 1.18
C -0.47 0.29 0.30
C 0.46 -0.66 -0.13
Br 0.46 0.52 -2.59
C 0.10 -1.99 -0.67
O 0.82 -2.92 -0.77
F -1.20 -2.07 -0.97
H 0.01 1.13 2.22
H -0.74 2.26 1.10
H 0.95 1.79 0.87
H -1.49 -0.07 0.41
H -0.45 0.68 -0.88
H 1.53 -0.50 -0.05

13
product, 11.8 kcal/mol relative to the reactant
C -0.05 1.45 1.01
C -0.44 0.08 0.58
C 0.43 -0.86 0.19
Br 0.21 1.70 -2.89
C 0.03 -2.20 -0.24
O 0.75 -3.09 -0.56
F -1.31 -2.38 -0.23
H -0.40 1.64 2.02
H -0.52 2.19 0.37
H 1.03 1.59 0.98
H -1.49 -0.17 0.58
H 0.18 0.64 -1.95
H 1.50 -0.68 0.17

Bond lengths, start to saddle to product (Å; atoms in order): C2–H12 1.09, 1.25, 2.66; C3–Br4 1.95, 2.74, 4.00; Br4–H12 2.99, 1.95, 1.42


CS(=O)(=O)C1=NCCO1 → CS(=O)(=O)N1[C]OCC1 ([1,2] shift of a group)

16
reactant, positions in Å
O 1.07 0.47 1.15
C 0.23 0.19 0.15
N -0.50 -0.84 0.16
C -0.19 -1.51 1.44
C 0.92 -0.66 2.07
S 0.22 1.40 -1.17
C -0.99 0.73 -2.26
O 1.50 1.35 -1.80
O -0.27 2.62 -0.62
H 0.12 -2.53 1.25
H -1.09 -1.54 2.05
H 0.67 -0.25 3.04
H 1.88 -1.16 2.12
H -1.04 1.44 -3.08
H -1.94 0.66 -1.73
H -0.66 -0.25 -2.60

16
transition state, 62.0 kcal/mol above the reactant
O 1.28 0.79 1.67
C 0.31 1.19 0.88
N -0.55 0.24 0.55
C -0.02 -1.06 1.04
C 1.04 -0.61 2.03
S -0.14 1.29 -1.11
C -1.01 0.07 -2.07
O 1.22 1.20 -1.55
O -0.95 2.46 -1.17
H 0.40 -1.61 0.19
H -0.82 -1.65 1.48
H 0.68 -0.63 3.06
H 1.98 -1.13 1.95
H -0.93 0.39 -3.11
H -2.04 0.05 -1.74
H -0.52 -0.89 -1.94

16
product, 22.3 kcal/mol relative to the reactant
O 0.38 0.22 2.26
C -0.37 0.65 1.26
N 0.12 0.10 0.14
C 1.36 -0.68 0.30
C 1.44 -0.70 1.82
S -0.42 0.52 -1.39
C -2.16 0.64 -1.14
O -0.12 -0.61 -2.21
O 0.09 1.80 -1.73
H 2.20 -0.17 -0.16
H 1.25 -1.67 -0.14
H 1.21 -1.67 2.25
H 2.38 -0.33 2.22
H -2.56 0.93 -2.11
H -2.34 1.40 -0.39
H -2.54 -0.33 -0.83

Changing bonds at start, saddle and product (Å; atoms numbered as listed): C2–S6 1.79, 2.04, 2.66; N3–S6 2.70, 2.01, 1.68